Isomers, calculated energies in kcal/mol (gas phase, no zero-point energy; best shapes found; ±0.6 kcal/mol)

C[C@H]1PO[C@@H](O)[C@H]1F < C[C@@H](P)[C@H](F)C(=O)O < C[C@@H](PO)[C@H](F)C=O < CC(PO)/C(F)=C\O < CC(=P)C(F)C(O)O
0, 4, 7, 17, 25